Calculated reaction path (electronic energies, gas phase; machine-learned potential, ±0.03 eV)

O.[C-]#C/C=C\C(=O)OC → CO/C([O-])=C\C=C=CO (addition)

Reactant (Å):
C -0.91 1.57 1.02
C -0.19 2.19 0.05
C 0.62 1.57 -1.00
O 1.25 2.20 -1.83
O 0.61 0.23 -0.98
C 1.38 -0.39 -1.99
C -1.09 0.21 1.32
C -1.32 -0.95 1.69
H -1.43 2.26 1.69
H -0.18 3.27 0.00
H 1.06 -0.07 -2.98
H 2.44 -0.15 -1.87
H 1.22 -1.46 -1.86
H -1.48 -2.79 2.12
O -1.45 -3.77 2.30
H -0.56 -3.99 2.02

Transition state (Å), 1.24 eV above it:
C -1.01 1.37 1.00
C -0.20 1.97 0.09
C 0.57 1.33 -0.97
O 1.25 1.92 -1.78
O 0.47 -0.01 -0.96
C 1.24 -0.69 -1.93
C -1.36 0.03 1.15
C -1.67 -1.12 1.40
H -1.47 2.05 1.72
H -0.08 3.05 0.12
H 0.90 -0.44 -2.94
H 2.29 -0.42 -1.85
H 1.10 -1.75 -1.73
H -2.00 -2.13 1.50
O -0.47 -2.74 2.62
H 0.40 -2.50 2.26

Product (Å), at -0.29 eV:
C -0.93 1.19 1.03
C -0.13 1.82 0.04
C 0.59 1.19 -1.00
O 1.29 1.72 -1.87
O 0.48 -0.19 -0.97
C 1.21 -0.84 -1.98
C -1.31 -0.08 1.23
C -1.45 -1.30 1.66
H -1.35 1.90 1.75
H -0.05 2.90 0.06
H 0.88 -0.55 -2.98
H 2.28 -0.62 -1.91
H 1.04 -1.91 -1.82
H -2.27 -1.97 1.43
O -0.53 -1.98 2.48
H 0.21 -1.37 2.56

Bond lengths, start to saddle to product (Å; atoms in order): H14–O15 1.00, 1.99, 2.04; C8–H14 1.89, 1.06, 1.08; C8–O15 2.88, 2.35, 1.41


C=C/C(C)=N/N1CNC1 → C=C/C(C)=N/[N-]C[NH+]=C (ring opening)

Reactant (Å):
C -2.02 -0.33 -2.36
C -0.80 0.18 -2.30
C 0.08 0.15 -1.12
C 1.21 1.14 -1.04
N -0.15 -0.75 -0.23
N 0.67 -0.73 0.88
C 0.62 0.44 1.80
N 0.59 -0.50 2.94
C 0.20 -1.57 2.00
H -2.60 -0.29 -3.27
H -2.46 -0.82 -1.49
H -0.39 0.69 -3.17
H 0.94 2.00 -0.43
H 2.08 0.66 -0.59
H 1.46 1.50 -2.03
H -0.31 1.01 1.66
H 1.48 1.10 1.77
H -0.13 -0.28 3.62
H -0.88 -1.74 1.93
H 0.73 -2.50 2.12

Transition state (Å), 1.70 eV above it:
C -2.35 -0.57 -2.01
C -1.16 0.04 -2.21
C -0.05 0.02 -1.30
C 1.20 0.77 -1.59
N -0.19 -0.65 -0.15
N 0.87 -0.75 0.58
C 0.88 0.95 2.52
N 0.03 -0.13 2.72
C 0.50 -1.24 1.93
H -3.13 -0.53 -2.76
H -2.55 -1.12 -1.10
H -1.01 0.59 -3.13
H 1.35 1.55 -0.84
H 2.06 0.11 -1.51
H 1.17 1.23 -2.58
H 0.51 1.93 2.75
H 1.94 0.75 2.59
H -0.93 0.08 2.52
H -0.25 -2.02 1.87
H 1.42 -1.64 2.38

Product (Å), at 1.12 eV:
C -2.46 -0.62 -1.87
C -1.31 -0.03 -2.22
C -0.08 -0.02 -1.43
C 1.18 0.52 -2.03
N -0.12 -0.48 -0.21
N 1.05 -0.43 0.47
C 0.66 0.85 3.42
N 0.15 0.13 2.48
C 0.82 -1.01 1.73
H -3.33 -0.57 -2.52
H -2.55 -1.17 -0.95
H -1.26 0.49 -3.17
H 1.59 1.31 -1.40
H 1.94 -0.25 -2.08
H 1.00 0.91 -3.03
H 0.32 1.86 3.59
H 1.47 0.44 4.00
H -0.60 0.51 1.90
H 0.13 -1.85 1.74
H 1.74 -1.23 2.26

Bond lengths, start to saddle to product (Å; atoms in order): N6–C7 1.48, 2.58, 3.23


C=C=C=C=NC1(C)CS1 → C=C=C=C/N=C(/C)C=S

Reactant (Å):
C 1.59 4.15 -0.82
C 1.19 2.90 -0.79
C 0.81 1.68 -0.77
C 0.40 0.47 -0.67
N 0.07 -0.71 -0.71
C -0.62 -1.39 0.35
C -1.76 -2.23 -0.16
C 0.23 -1.91 1.45
S -0.86 -0.54 1.95
H 2.56 4.42 -0.42
H 0.95 4.92 -1.23
H -2.52 -1.59 -0.61
H -1.39 -2.91 -0.93
H -2.20 -2.80 0.65
H -0.02 -2.88 1.86
H 1.28 -1.67 1.41

Transition state (Å), 1.85 eV above it:
C 2.37 3.66 -0.68
C 1.61 2.59 -0.61
C 0.86 1.55 -0.58
C 0.20 0.47 -0.40
N -0.80 -0.32 -0.82
C -1.04 -1.32 -0.05
C -2.13 -2.28 -0.32
C -0.12 -1.47 1.15
S -0.87 -1.50 2.69
H 3.20 3.80 -0.01
H 2.17 4.43 -1.42
H -2.68 -2.00 -1.21
H -1.71 -3.28 -0.44
H -2.80 -2.32 0.55
H 0.63 -2.25 0.99
H 0.47 -0.44 0.98

Product (Å), at -0.10 eV:
C 2.34 3.09 -2.04
C 1.76 2.19 -1.27
C 1.20 1.33 -0.54
C 0.64 0.43 0.27
N -0.53 -0.21 -0.12
C -1.04 -1.18 0.57
C -2.36 -1.73 0.10
C -0.40 -1.79 1.74
S -1.08 -2.94 2.67
H 3.25 3.59 -1.73
H 1.93 3.35 -3.01
H -2.65 -1.21 -0.80
H -2.29 -2.80 -0.08
H -3.12 -1.59 0.87
H 0.60 -1.46 1.98
H 1.11 0.25 1.23

Bond lengths, start to saddle to product (Å; atoms in order): C6–S9 1.83, 2.75, 2.74; C8–H16 1.08, 1.20, 2.59; C4–H16 3.11, 1.67, 1.09